Calculated start, saddle point and product (gas phase, electronic energies; ±1.3 kcal/mol)

CC/C(C)=N/CON → C=NC(C)CC.N=O

Start (Å)
C -1.75 -0.96 -1.49
C -1.48 0.50 -1.11
C -0.47 0.58 0.00
C -1.02 0.41 1.40
N 0.75 0.77 -0.31
C 1.72 0.81 0.77
O 1.96 -0.46 1.35
N 2.53 -1.36 0.40
H -2.08 -1.54 -0.63
H -2.52 -1.03 -2.26
H -0.84 -1.42 -1.87
H -1.09 1.04 -1.97
H -2.41 0.97 -0.79
H -1.87 -0.27 1.38
H -0.29 0.04 2.10
H -1.41 1.38 1.74
H 1.39 1.44 1.60
H 2.66 1.21 0.37
H 1.94 -1.31 -0.42
H 3.42 -0.96 0.13

Saddle point (Å), 49.1 kcal/mol above the start
C -1.43 -1.21 -1.52
C -1.04 0.23 -1.20
C -0.18 0.37 0.03
C -0.83 0.06 1.36
N 0.77 1.38 -0.05
C 1.44 1.67 1.02
O 2.40 -0.43 1.09
N 1.81 -1.11 0.20
H -2.00 -1.67 -0.70
H -2.06 -1.25 -2.41
H -0.55 -1.83 -1.70
H -0.49 0.66 -2.03
H -1.93 0.84 -1.06
H -1.62 -0.68 1.23
H -0.12 -0.33 2.09
H -1.28 0.97 1.78
H 1.17 1.36 2.02
H 2.27 2.36 0.92
H 0.64 -0.71 0.05
H 2.18 -0.84 -0.73

Product (Å), 23.6 kcal/mol from the start
C -1.98 -0.92 -1.47
C -0.82 -0.04 -1.04
C -0.16 -0.48 0.26
C -1.13 -0.49 1.43
N 1.05 0.34 0.43
C 1.16 1.11 1.43
O 4.19 1.38 -0.17
N 3.64 0.94 -1.16
H -2.83 -0.82 -0.79
H -2.32 -0.66 -2.47
H -1.69 -1.97 -1.48
H -0.05 -0.04 -1.82
H -1.15 0.99 -0.92
H -1.90 -1.23 1.26
H -0.63 -0.73 2.37
H -1.62 0.48 1.54
H 0.41 1.20 2.22
H 2.06 1.71 1.51
H 0.22 -1.50 0.12
H 2.70 0.58 -0.86

Changing bonds at start, saddle and product (Å; atoms numbered as listed): C6-O7 1.41, 2.31, 3.44; N8-H19 1.02, 1.25, 4.39; C3-H19 3.09, 1.35, 1.09